Calculated reactions (gas phase, no zero-point energy; relative to separate molecules; closed-shell steps only)

reactant: CC(C(F)=[CH2:1])=[O:2].N=CC1(Cl)S[CH2:3]1
product: C/C(=C(\F)[CH2:1][C@H:3]1S[C@@]1(Cl)C=N)[OH:2]
bonds: broken C3–H4; formed C1–C3, O2–H4
barrier: 50 ± 1 kcal/mol

reactant: C=NCC[CH2:1][CH:2](O)[BH:3]C
product: C=NCC/[CH:1]=[CH:2]/O.C[BH2:3]
bonds: broken C1–H4, C2–B3; formed B3–H4
barrier: 29 ± 1 kcal/mol

reactant: C=NCC[CH2:1][CH:2](BC)[OH:3]
product: C=NCC/[CH:1]=[CH:2]/BC.[OH2:3]
bonds: broken C1–H4, C2–O3; formed O3–H4
barrier: 66 ± 1 kcal/mol

reactant: CBC(O)[CH2:3]CC[N:2]=[CH2:1]
product: CB[C@H](O)[C@H:3]1CC[NH:2][CH2:1]1
bonds: broken C3–H4; formed C1–C3, N2–H4
barrier: 93 ± 1 kcal/mol

reactant: OCC[CH:1](C1CC1)[CH2:2][NH2:3]
product: OCC[C:1](C1CC1)=[CH2:2].[NH3:3]
bonds: broken C1–H4, C2–N3; formed N3–H4
barrier: 69 ± 1 kcal/mol

reactant: NCC(C1CC1)[CH2:1][CH2:2][OH:3]
product: NCC(C1CC1)[CH:1]=[CH2:2].[OH2:3]
bonds: broken C1–H4, C2–O3; formed O3–H4
barrier: 72 ± 1 kcal/mol

reactant: NC[CH:2](C1CC1)[CH2:1][CH2:3]O
product: NC[C:2](C1CC1)=[CH2:1].O[CH3:3]
bonds: broken C1–C3, C2–H4; formed C3–H4
barrier: 88 ± 2 kcal/mol

reactant: OCCC(C[NH2:1])C1[CH2:2][CH2:3]1
product: OCC[C@@H]1C[NH:1][CH2:3][C@@H]1[CH3:2]
bonds: broken N1–H4, C2–C3; formed N1–C3, C2–H4
barrier: 88 ± 2 kcal/mol

reactant: NCC(C1CC1)[CH2:1][CH2:2][OH:3]
product: NCC(C1CC1)[CH3:1].[CH2:2]=[O:3]
bonds: broken C1–C2, O3–H4; formed C1–H4
barrier: 93 ± 1 kcal/mol

reactant: OCC[CH:1](C1CC1)[CH2:2][NH2:3]
product: OCC[CH2:1]C1CC1.[CH2:2]=[NH:3]
bonds: broken C1–C2, N3–H4; formed C1–H4
barrier: 104 ± 1 kcal/mol

reactant: OC[CH:2]=[CH2:1].c1c[cH:4]o[cH:3]1
product: OC[C@@H:2]1[CH2:1][C@@H:3]2C=C[C@H:4]1O2
bonds: formed C1–C3, C2–C4
barrier: 25 ± 1 kcal/mol

reactant: O[CH2:2]C=[CH2:1].c1c[cH:3][cH:4]o1
product: O/[CH:2]=C\[CH2:1][CH:4]1OC=C[CH2:3]1
bonds: broken C2–H5; formed C1–C4, H5–C3
barrier: 40 ± 1 kcal/mol

reactant: O[CH2:2]C=[CH2:1].c1c[cH:3][cH:4]o1
product: O/[CH:2]=C/[CH2:1][CH:3]1C=CO[CH2:4]1
bonds: broken C2–H5; formed C1–C3, H5–C4
barrier: 45 ± 1 kcal/mol

reactant: C=C[CH2:1]O.c1c[cH:2][cH:3]o1
product: C=C[C@@H:1](O)[C@@H:2]1C=CO[CH2:3]1
bonds: broken C1–H4; formed C1–C2, H4–C3
barrier: 53 ± 2 kcal/mol

reactant: C=[CH:1]CO.c1c[cH:2][cH:3]o1
product: C=[C:1](CO)[CH:3]1OC=C[CH2:2]1
bonds: broken C1–H4; formed C1–C3, H4–C2
barrier: 98 ± 1 kcal/mol

reactant: COC(=O)C(C[NH2:1])C[C:2](OC)=[O:3]
product: COC(=O)[C@@H]1C[NH:1][C@:2](OC)([OH:3])C1
bonds: broken N1–H4; formed N1–C2, O3–H4
barrier: 47 ± 1 kcal/mol

reactant: COC(=O)C[CH:1](C(OC)=[O:4])[CH2:2][NH2:3]
product: COC(=O)C/[CH:1]=C(\OC)[OH:4].[CH2:2]=[NH:3]
bonds: broken C1–C2, N3–H5; formed O4–H5
barrier: 56 ± 1 kcal/mol

reactant: COC([CH:1](CN)C[C:2](OC)=[O:3])=[O:4]
product: COC1=[C:1](CN)C[C:2](OC)([OH:3])[O:4]1
bonds: broken C1–H5; formed C2–O4, O3–H5
barrier: 58 ± 1 kcal/mol

reactant: COC(=O)CC(C[NH2:1])[C:2](OC)=[O:3]
product: COC(=O)C[C@H]1C[NH:1][C@:2]1(OC)[OH:3]
bonds: broken N1–H4; formed N1–C2, O3–H4
barrier: 64 ± 1 kcal/mol

reactant: COC(=O)CC(C[NH2:1])[C:2](=O)[O:3]C
product: COC(=O)CC1C[NH:1][C:2]1=O.C[OH:3]
bonds: broken N1–H4, C2–O3; formed N1–C2, O3–H4
barrier: 65 ± 1 kcal/mol

reactant: COC(=O)C(C[NH2:2])[CH2:1][C:3](=O)OC
product: COC(=O)C(C[NH:2][C:3](=O)OC)[CH3:1]
bonds: broken C1–C3, N2–H4; formed C1–H4, N2–C3
barrier: 83 ± 1 kcal/mol

reactant: C#[C:1]CC=C.C[NH:2]C
product: [CH-]=[C:1](CC=C)[NH+:2](C)C
bonds: formed C1–N2
barrier: 31 ± 1 kcal/mol

reactant: C#CC[CH:1]=[CH2:2].C[NH:3]C
product: C#CC[CH:1]([CH3:2])[N:3](C)C
bonds: broken N3–H4; formed C1–N3, C2–H4
barrier: 44 ± 1 kcal/mol

reactant: C#CC[CH:1]=[CH2:2].C[NH:3]C
product: C#CC[CH2:1][CH2:2][N:3](C)C
bonds: broken N3–H4; formed C1–H4, C2–N3
barrier: 49 ± 1 kcal/mol

reactant: C([CH:1]=[CH2:2])[C:3]#[CH:4].C[NH:5]C
product: C[N:5](C)[CH2:2][CH:1]1C[C:3]1=[CH2:4]
bonds: broken N5–H6; formed C1–C3, C2–N5, C4–H6
barrier: 55 ± 1 kcal/mol

reactant: C(C[CH:1]=[CH2:2])#[CH:3].C[NH:4]C
product: C[NH+:4](C)[CH:1]1C[C-]=[CH:3][CH2:2]1
bonds: formed C1–N4, C2–C3
barrier: 60 ± 1 kcal/mol

reactant: [O-][N+:3]([O:2]C=[CH2:1])=[O:4]
product: O=[N:3][O:4][CH2:1]C=[O:2]
bonds: broken O2–N3; formed C1–O4
barrier: 25 ± 2 kcal/mol

reactant: C=[CH:1][O:2][N+:3]([O-])=[O:4]
product: C=[C:1]=[O:2].O=[N:3][OH:4]
bonds: broken C1–H5, O2–N3; formed O4–H5
barrier: 49 ± 1 kcal/mol

reactant: C#C[CH:2]=[CH2:1].C[N:3]=[N+]=[N-:4]
product: C#C[CH:2]1[CH2:1][N:4]=N[N:3]1C
bonds: formed C1–N4, C2–N3
barrier: 18 ± 1 kcal/mol

reactant: C#C[CH:2]=[CH2:1].C[N:3]=[N+]=[N-:4]
product: C#C[CH:2]1[CH2:1][N:3](C)N=[N:4]1
bonds: formed C1–N3, C2–N4
barrier: 18 ± 1 kcal/mol

reactant: C=C[C:1]#[CH:2].C[N:3]=[N+]=[N-:4]
product: C=C[c:1]1[cH:2][n:4]n[n:3]1C
bonds: formed C1–N3, C2–N4
barrier: 19 ± 1 kcal/mol

reactant: C=C[C:1]#[CH:2].CN=[N+]=[N-:3]
product: C=C[C:1]1=[CH:2][N:3]1/N=N\C
bonds: formed C1–N3, C2–N3
barrier: 48 ± 1 kcal/mol

reactant: C[C@@:1]1(F)[S:2][C@@:3]1(C)[CH2:4]F
product: C[C:1](F)([C:3](C)=[S:2])[CH2:4]F
bonds: broken C1–S2, C3–C4; formed C1–C4
barrier: 56 ± 1 kcal/mol

reactant: C[C@]1(CF)[C@@:2](F)([CH3:1])[S:3]1
product: CC(CF)([C:2](F)=[CH2:1])[SH:3]
bonds: broken C1–H4, C2–S3; formed S3–H4
barrier: 57 ± 1 kcal/mol

reactant: C[C@@]1(F)[S:1][C@:2]1(CF)[CH3:3]
product: CC(F)([SH:1])[C:2](CF)=[CH2:3]
bonds: broken S1–C2, C3–H4; formed S1–H4
barrier: 58 ± 1 kcal/mol

reactant: C[C@]1(F)[S:1][C@:2]1(C)[CH2:3]F
product: CC(F)([SH:1])/[C:2](C)=[CH:3]/F
bonds: broken S1–C2, C3–H4; formed S1–H4
barrier: 62 ± 1 kcal/mol

reactant: C[C@@]1(CF)S[C@@:2]1([CH3:1])[F:3]
product: CC1(CF)S[C:2]1=[CH2:1].[FH:3]
bonds: broken C1–H4, C2–F3; formed F3–H4
barrier: 65 ± 1 kcal/mol

reactant: C[C@:4]1(CF)[C@@:2](F)([CH3:1])[S:3]1
product: C[C:4](CF)([CH3:1])[C:2](F)=[S:3]
bonds: broken C1–C2, S3–C4; formed C1–C4
barrier: 69 ± 2 kcal/mol

reactant: CP(/[CH:1]=C/c1scc[cH:3]1)[CH3:2]
product: CP1[CH:1](/C=C2\SC=C[CH2:3]2)[CH2:2]1
bonds: broken C2–H4; formed C1–C2, C3–H4
barrier: 94 ± 1 kcal/mol

reactant: CP(C)/C=C/[c:1]1[cH:2]cc[s:3]1
product: CP(C)/C=C/[CH:1]=[C:2]=CC=[S:3]
bonds: broken C1–S3, C2–H4; formed C1–H4
barrier: 105 ± 1 kcal/mol

reactant: CC[OH:3].c1ccc(C[CH:2]=[CH2:1])cc1
product: CC[O:3][CH:2](Cc1ccccc1)[CH3:1]
bonds: broken O3–H4; formed C1–H4, C2–O3
barrier: 52 ± 1 kcal/mol

reactant: C=CC[c:1]1cccc[cH:2]1.CC[OH:3]
product: C=CC[C:1]1([O:3]CC)C=CC=C[CH2:2]1
bonds: broken O3–H4; formed C1–O3, C2–H4
barrier: 67 ± 1 kcal/mol

reactant: C[P:3](C)[CH3:4].NC(=O)[CH:1]=[CH2:2]
product: C[P:3](C)[CH:1](C(N)=O)[CH2:2][CH3:4]
bonds: broken P3–C4; formed C1–P3, C2–C4
barrier: 69 ± 2 kcal/mol

reactant: CP(C)[CH3:3].NC(=O)[CH:1]=[CH2:2]
product: CP(C)[CH2:3][CH2:2][CH2:1]C(N)=O
bonds: broken C3–H4; formed C1–H4, C2–C3
barrier: 78 ± 1 kcal/mol